Isomers, calculated energies in kcal/mol (gas phase, no zero-point energy; best shapes found; ±1.1 kcal/mol)

| isomer | energy |
|---|---|
| Nc1nc(O)ncc1Oc1ccccc1 | 0.0 |
| Nc1nc(=O)[nH]cc1Oc1ccccc1 | 1.6 |
| Nc1[nH]c(=O)ncc1Oc1ccccc1 | 9.7 |